Calculated reaction energies (gas phase, electronic energies; products apart, ions in contact; closed-shell steps only)

Reactions of N=N[C@@H]1OC(=N)C[C@H]1F

| product | reaction energy (eV) | kind |
|---|---|---|
| N#N.N=C1CC(F)[CH-][OH+]1 | 1.24 ± 0.03 | loss of nitrogen |
| N#N.N[C@]12C[C@@H](F)[C@H]1O2 | -0.55 ± 0.03 | loss of nitrogen |
| F.N=NC1C=CC(=N)O1 | 0.39 ± 0.03 | loss of hydrogen fluoride |
| F.N=NC1=CCC(=N)O1 | 0.55 ± 0.03 | loss of hydrogen fluoride |
| [NH-]C1=C[C@@H](F)[C@H](N=[NH2+])O1 | 1.98 ± 0.09 | [1,5] hydrogen shift |


Reactions of CC(N)(N)CCl

| product | reaction energy (eV) | kind |
|---|---|---|
| CCC(N)(N)Cl | -0.17 ± 0.02 |  |
| CC(=N)CCl.N | 0.60 ± 0.02 | loss of ammonia |
| CC1(N)C[NH2+]1.[Cl-] | 0.82 ± 0.02 | loss of chloride |
| CC(=N)N.CCl | 0.48 ± 0.02 | loss of chloromethane |
| C=C(N)CCl.N | 0.72 ± 0.02 | loss of ammonia |